Substitution at carbon, calculated (gas phase, no zero-point energy; relative to the pair in contact; products in contact; closed-shell steps only)

reaction energy in kJ/mol
- BrCCc1ccccc1.C=C[O-] → C=COCCc1ccccc1.[Br-]: -110 ± 4
- C=[O+]C.CC(=O)OCBr → C/[O+]=C(\C)OCBr.C=O: -24 ± 3
- CC(=O)[O-].O=[N+]([O-])CBr → CC(=O)OCBr.O=N[O-]: -2 ± 3
- CP(C)CBr.C[S-] → CSCP(C)C.[Br-]: -156 ± 2
- CCBr.[OH-] → CCO.[Br-]: -191 ± 2
- CC(=O)[O-].Cc1ccc(CBr)cc1 → BrCc1cc[c-]cc1.COC(C)=O: 281 ± 4